Computed barriers for different R in [R]COCOC (loss of formaldehyde) (gas phase, no zero-point energy; products apart; closed-shell steps only; lowest routes found; from a machine-learned potential)

R = formyl: COCOCC=O → C=O.COCC=O

R,barrier / kcal/mol,reaction energy / kcal/mol
4-chlorophenyl,81.3 ± 0.8,17.2 ± 0.8
trimethylsilyl,79.1 ± 0.6,17.5 ± 0.6
propargyl,77.9 ± 0.3,14.3 ± 0.3
phenyl,80.8 ± 0.5,17.2 ± 0.4
4-(trifluoromethyl)phenyl,81.7 ± 1.1,17.2 ± 1.1
silyl,80.2 ± 0.4,16.9 ± 0.4
formyl,83.7 ± 0.3,16.9 ± 0.3
methylsulfinyl,86.0 ± 0.6,17.3 ± 0.6